Addition, calculated reaction energy and barrier (gas phase, no zero-point energy; relative to separate molecules; closed-shell steps only)

(reaction energy, barrier; kcal/mol)
- C=CN(C)PF.C=CNCS → CC(C/C=N\CS)N(C)PF: -18 ± 1, 41 ± 1
- CCOC1=CP1.O=C=C1CC1P → CCOC1=CP1[C@@]1(C=O)C[C@H]1P: -41 ± 1, 25 ± 1
- C=C=C(C)CC.CC(Cl)=C=O → C=C(CC)C(=C)C(C)(Cl)C=O: -39 ± 1, 44 ± 1
- CNSC(=O)O.NC1=CCC=N1 → CNSC(=O)OC1(N)CCC=N1: -15 ± 1, 8 ± 1
- C=COCON.PC(Cl)=C=CCl → NOCOCCPC(Cl)=C=CCl: -27 ± 1, 50 ± 1
- C=CC(Br)OC.O=CSC1CC1 → COC(Br)CCC(=O)SC1CC1: -33 ± 1, 81 ± 1
- O=NC(=O)Cl.[SiH3]CC1CN1 → O/N=C(/Cl)O[SiH2]CC1CN1: -62 ± 1, 25 ± 1
- NCCP.O=c1ccnno1 → NCCPC1C=NNOC1=O: -17 ± 1, 37 ± 1
- CSC1(S)NS1.N#CCC=N → CSC1(S)SN1C(=N)CC=N: -9 ± 1, 50 ± 1
- CC1C=C(F)C1.O=CCC#CO → CC1=CC(F)(/C(O)=C/CC=O)C1: -54 ± 1, 32 ± 1
- C=C1C=CNC1.O=C(F)C1=COO1 → [O-]/C(F)=C1/OOC1CC1=CC=[NH+]C1: 12 ± 2, 14 ± 1
- C=COCON.PC(Cl)=C=CCl → CC(OCON)PC(Cl)=C=CCl: -24 ± 1, 37 ± 1
- C=C(C)C(=C)C.OC(O)SCBr → C=C(C)C(C)(C)C(Br)SC(O)O: -21 ± 1, 85 ± 1
- C/C=C/CF.C=C(S)CO → C=C(CO)SC(C)CCF: -21 ± 1, 44 ± 1
- C#CC=N.OC/C=C1\BN1 → C=C(C=N)C1(/C=C\O)BN1: -50 ± 1, 30 ± 1